Calculated reactions (gas phase, electronic energies; from a machine-learned potential, ±0.5 kcal/mol)

{
 "reactant": "C=C(Br)/C(N)=C\\N",
 "reactions_kcal_mol": [
  {
   "product": "C=C=C(N)C=[NH2+].[Br-]",
   "barrier": 24.4,
   "type": "dissociation"
  },
  {
   "product": "C/C(Br)=C(/N)C=N",
   "barrier": 40.9,
   "type": "[1,5] hydrogen shift"
  },
  {
   "product": "NC1=C(Br)CC1N",
   "barrier": 46.0,
   "type": "ring closure (ring of 4)"
  },
  {
   "product": "C/C(Br)=C(\\[NH-])C=[NH2+]",
   "barrier": 59.9,
   "type": "[1,4] hydrogen shift"
  }
 ]
}

{
 "reactant": "COCN=C=[NH+]C(C)=O",
 "reactions_kcal_mol": [
  {
   "product": "C[OH+]CN=C=NC(C)=O",
   "barrier": 46.5,
   "type": "[1,5] hydrogen shift"
  },
  {
   "product": "C=C(O)[NH+]=C=NCOC",
   "barrier": 78.5,
   "type": "[1,3] hydrogen shift"
  }
 ]
}